Calculated relative energies of isomers, kJ/mol (gas phase, no zero-point energy; best shapes found)

CS/C=C(\O)COC(C)=O < CS[C@H]1C(=O)CO[C@@]1(C)O < C=C1OCC(O)(CSC)O1 < C=C(O)OC/C(O)=C/SC
0, 2 ± 3, 66 ± 3, 119 ± 3

C/C=C1\SC[C@](C)(F)[C@@H]1C < C=CC(=S)C(C)C(C)(C)F < C/C=C/[C@@H](C)[C@@](C)(F)C=S < CC=C=C(C)C(C)(F)CS < C/C=C1\[SH+]CC(C)(F)[C-]1C
0, 75 ± 3, 99 ± 3, 138 ± 3, 297 ± 3

C=C1C=CC=N1 < C=C1[C]N=CC1 < C1=NC2=C(C1)C2 < C1=C2CC2=NC1
0, 298 ± 9, 300 ± 2, 315 ± 2

Cc1ccc(/C=C(\O)CS(C)=O)cc1 < Cc1ccc(C/C(O)=C/S(C)=O)cc1 < [CH2-][S+](O)C/C(O)=C/c1ccc(C)cc1
0, 5 ± 4, 119 ± 4